Lowest calculated barriers found (gas phase, electronic energies; products apart; closed-shell steps only; ±0.02 eV)

{
 "reactant": "C[C@@H]1[C@@H](N)N1N",
 "reactions_ev": [
  {
   "product": "CC(C=N)NN",
   "barrier": 1.89,
   "reaction_energy": -0.51
  },
  {
   "product": "CC(CN)N=N",
   "barrier": 2.5,
   "reaction_energy": -0.58
  }
 ]
}

{
 "reactant": "C[C@@H]1C(O)=CC[C@@H]1Cl",
 "reactions_ev": [
  {
   "product": "CC1C=CC=C1O.Cl",
   "barrier": 2.42,
   "reaction_energy": 0.71,
   "type": "loss of hydrogen chloride"
  },
  {
   "product": "C[C@@H]1C(=O)CC[C@@H]1Cl",
   "barrier": 2.78,
   "reaction_energy": -0.53,
   "type": "[1,3] hydrogen shift"
  },
  {
   "product": "C[C@H]1C[C@@H](Cl)C=C1O",
   "barrier": 2.79,
   "reaction_energy": -0.1
  },
  {
   "product": "CCC(Cl)CC=C=O",
   "barrier": 3.67,
   "reaction_energy": 0.44
  }
 ]
}